Calculated relative energies of isomers, kJ/mol (gas phase, no zero-point energy; best shapes found; from a machine-learned potential, ±3 kJ/mol)

| isomer | energy |
|---|---|
| N#C[C@@H]1[C@H]2C[C@@]3(CCl)[C@@H]1N3O2 | 0 |
| N#C[C@@H]1[C@H]2C/C(=C/Cl)[C@@H]1NO2 | 9 |
| N=C=CC1C/C(=C/Cl)C=NO1 | 87 |